[1,5] hydrogen shift, calculated barrier (gas phase, no zero-point energy; closed-shell steps only; ±2 kJ/mol)

(barrier; kJ/mol)
C=C1C=C[SiH](C)OC1 | CC1=CC=[Si](C)OC1 | 259
C=C1C=C[C@H]1O[Si@@H](C)C#CF | CC1=CC=C1O[SiH](C)C#CF | 355
CCC1=C(Br)CC=C1C | CCC1=C(C)C=CC1Br | 161
C#C/N=C(/C)C=O | C=C=NC(C)=C=O | 204
ClC1=CC(Cl)N=N1 | Clc1cc(Cl)[nH]n1 | 118
CC1=CC(C)OC(O)=C1C#N | CC1=CC(C)OC(=O)C1=C=N | 164
Sc1ccccc1 | S=C1C=CCC=C1 | 369
CC/C(=C/C=O)CCl | CCC(/C=C\O)=C\Cl | 127